Computed reactions and their energies (electronic energies, gas phase; closed-shell steps only; ±3 kJ/mol)

CC1=NC(=O)C(=O)C1=C=O
→ C=C1NC(=O)C(=O)C1=C=O: energy change -15 kJ/mol  ([1,3] hydrogen shift)
→ CC(=C=C=O)/N=C1/OC1=O: energy change 275 kJ/mol  ([1,5] shift of a group)
→ C=C=NC(=O)C(=O)C#CO: energy change 288 kJ/mol
→ O=C1N=C2CC(=O)C2C1=O: energy change 120 kJ/mol